Computed reactions, easiest found (gas phase, electronic energies; reactants and products apart; machine-learned potential, ±0.6 kcal/mol)

Start: C[Si](C)(Cl)CC=O.O
1. C[Si](C)(O)CC=O.Cl; ΔE = 3.0 kcal/mol, activation energy 25.5 kcal/mol
2. C[Si](C)(Cl)CC(O)O; ΔE = -8.3 kcal/mol, activation energy 39.6 kcal/mol